Computed reactions, easiest found (gas phase, no zero-point energy; from a machine-learned potential, ±2 kJ/mol)

Reactant: O=C=C1C[SiH2]NP1
Product: O=CC1=PN[SiH2]C1
Reaction energy: -44 kJ/mol
Barrier: 143 kJ/mol

Reactant: O=C=C1C[SiH2]NP1
Product: O=C1C2C[SiH2]NP12
Reaction energy: 54 kJ/mol
Barrier: 236 kJ/mol

Reactant: O=C=C1C[SiH2]NP1
Product: O=C=CC[SiH2]N=P
Reaction energy: 124 kJ/mol
Barrier: 281 kJ/mol

Reactant: O=C=C1C[SiH2]NP1
Product: O=C1N[SiH2]CC1=P
Reaction energy: -26 kJ/mol
Barrier: 288 kJ/mol

Reactant: O=C=C1C[SiH2]NP1
Product: OC1=C2C[SiH2]NP12
Reaction energy: 104 kJ/mol
Barrier: 323 kJ/mol

Reactant: O=C=C1C[SiH2]NP1
Product: O=CC1=C[SiH2]NP1
Reaction energy: -1 kJ/mol
Barrier: 327 kJ/mol